Easiest reactions found, calculated (gas phase, electronic energies; relative to separate molecules; ±2 kJ/mol)

Start: C#CC=O.CBC

| product | reaction energy (kJ/mol) | barrier (kJ/mol) |
|---|---|---|
| CB(C)/C=C/C=O | -229 | 20 |
| CB/C(C=O)=C\C | -195 | 73 |